Loss of methylamine, calculated barrier and reaction energy (electronic energies, gas phase; products apart; closed-shell steps only; machine-learned potential, ±0.6 kcal/mol)

(barrier, reaction energy; kcal/mol)
C=CC(=C=CPO)NNC → C=CC(=N)C#CPO.CN: 49.3, -7.4
CNC1NCCC=C1C → CC1=CCCN=C1.CN: 54.8, 13.4
CNC1NCCC=C1C → CC1=CNCC=C1.CN: 57.5, 16.1
C/C(O)=C/C(C)CN → C/C=C/C(C)=O.CN: 67.0, 16.8
COC(C)(N)C1(C)CC1 → CC(=O)C1(C)CC1.CN: 75.3, 3.5
C=C(C)N(C)CN → C=NC(=C)C.CN: 91.1, 20.9